Lowest calculated barriers found (gas phase, electronic energies; reactants and products apart; closed-shell steps only)

{
 "reactant": "C=C=C(N)C(CC)OCC",
 "reactions_kcal_mol": [
  {
   "product": "C=CC(=N)C(CC)OCC",
   "reaction_energy": -17.5,
   "barrier": 55.3,
   "error": 0.7,
   "type": "[1,3] hydrogen shift"
  },
  {
   "product": "C=C.C=C=C(N)C(O)CC",
   "reaction_energy": 17.3,
   "barrier": 70.6,
   "error": 0.7,
   "type": "loss of ethylene"
  },
  {
   "product": "C=[C-]/C([NH3+])=C(/CC)OCC",
   "reaction_energy": 61.8,
   "barrier": 77.5,
   "error": 0.7,
   "type": "[1,3] hydrogen shift"
  }
 ]
}

{
 "reactant": "CC1(F)OC(=O)N1CF",
 "reactions_kcal_mol": [
  {
   "product": "C/C(F)=N/CF.O=C=O",
   "reaction_energy": -7.8,
   "barrier": 35.5,
   "error": 0.6,
   "type": "retro-[2+2] cycloaddition"
  },
  {
   "product": "CC(=O)F.O=C=NCF",
   "reaction_energy": 2.7,
   "barrier": 36.9,
   "error": 0.6,
   "type": "retro-[2+2] cycloaddition"
  },
  {
   "product": "C/C(F)=N\\CF.O=C=O",
   "reaction_energy": -7.8,
   "barrier": 38.8,
   "error": 0.7,
   "type": "retro-[2+2] cycloaddition"
  },
  {
   "product": "C=NC(C)(F)OC(=O)F",
   "reaction_energy": 3.6,
   "barrier": 58.2,
   "error": 0.6
  },
  {
   "product": "CC(=O)N(CF)C(=O)F",
   "reaction_energy": -13.8,
   "barrier": 65.1,
   "error": 0.7
  }
 ]
}

{
 "reactant": "C=C(BCO)SC(C)NC",
 "reactions_kcal_mol": [
  {
   "product": "C/C=N/C.CC1=[S+][BH-]1CO",
   "reaction_energy": 8.8,
   "barrier": 32.6,
   "error": 0.7
  }
 ]
}

{
 "reactant": "CC#CC(F)OCCC=S",
 "reactions_kcal_mol": [
  {
   "product": "CC=C=CF.O=CCC=S",
   "reaction_energy": 15.9,
   "barrier": 52.2,
   "error": 0.7
  },
  {
   "product": "CC(F)=C=COCCC=S",
   "reaction_energy": 3.3,
   "barrier": 55.1,
   "error": 0.7,
   "type": "[1,3] shift of a group"
  },
  {
   "product": "C=CC=S.CC#CC(O)F",
   "reaction_energy": 10.0,
   "barrier": 62.0,
   "error": 0.7
  },
  {
   "product": "C=C=C=COCCC=S.F",
   "reaction_energy": 23.5,
   "barrier": 62.5,
   "error": 0.7,
   "type": "loss of hydrogen fluoride"
  },
  {
   "product": "CC#CC(F)OC/C=C\\S",
   "reaction_energy": 0.6,
   "barrier": 64.0,
   "error": 0.7,
   "type": "[1,3] hydrogen shift"
  },
  {
   "product": "CC#CC=O.FCCC=S",
   "reaction_energy": 11.0,
   "barrier": 79.0,
   "error": 0.7
  }
 ]
}

{
 "reactant": "C[C@@H]1C=C(N)[C@H](C)C1",
 "reactions_kcal_mol": [
  {
   "product": "C[C@@H]1CC(=N)[C@H](C)C1",
   "reaction_energy": -2.6,
   "barrier": 72.1,
   "error": 0.6,
   "type": "[1,3] hydrogen shift"
  },
  {
   "product": "C[C@H]1C[C@H]2C[C@@]2(N)C1",
   "reaction_energy": 17.2,
   "barrier": 83.1,
   "error": 0.6
  },
  {
   "product": "C[C@@H]1C[C@]2(N)[C@H]1[C@H]2C",
   "reaction_energy": 32.4,
   "barrier": 84.2,
   "error": 0.7
  },
  {
   "product": "CCCC(C)C=C=N",
   "reaction_energy": 24.8,
   "barrier": 101.3,
   "error": 0.6
  }
 ]
}

{
 "reactant": "C=CC1(N)OS1.C=N/C=N/CN",
 "reactions_kcal_mol": [
  {
   "product": "C=N[C@@H](/N=C/N)[C@H](C)[C@]1(N)OS1",
   "reaction_energy": -37.6,
   "barrier": 30.2,
   "error": 0.8,
   "type": "addition"
  },
  {
   "product": "NCN=C=NCCCC1(N)OS1",
   "reaction_energy": -31.4,
   "barrier": 30.7,
   "error": 0.9,
   "type": "addition"
  }
 ]
}

{
 "reactant": "C=C=CC(O)NO",
 "reactions_kcal_mol": [
  {
   "product": "C#CC.O=CNO",
   "reaction_energy": 3.9,
   "barrier": 40.6,
   "error": 0.5
  },
  {
   "product": "C=C=C/C=N\\O.O",
   "reaction_energy": 0.1,
   "barrier": 54.3,
   "error": 0.5,
   "type": "loss of water"
  },
  {
   "product": "C=C=C/C=N/O.O",
   "reaction_energy": 0.1,
   "barrier": 55.9,
   "error": 0.5,
   "type": "loss of water"
  },
  {
   "product": "C=C=CC(=N)O.O",
   "reaction_energy": -38.5,
   "barrier": 64.6,
   "error": 0.5,
   "type": "loss of water"
  },
  {
   "product": "C=C=C=CNO.O",
   "reaction_energy": 23.8,
   "barrier": 67.5,
   "error": 0.5,
   "type": "loss of water"
  }
 ]
}

{
 "reactant": "CCOC(=O)N(N)C(C)O",
 "reactions_kcal_mol": [
  {
   "product": "CC=O.CCO/C(O)=N\\N",
   "reaction_energy": 34.4,
   "barrier": 33.0,
   "error": 0.7,
   "type": "loss of acetaldehyde"
  },
  {
   "product": "CC=O.CCO/C(O)=N/N",
   "reaction_energy": 28.2,
   "barrier": 48.6,
   "error": 0.7,
   "type": "loss of acetaldehyde"
  },
  {
   "product": "CC=O.CCOC(=O)NN",
   "reaction_energy": 13.9,
   "barrier": 58.2,
   "error": 0.7,
   "type": "loss of acetaldehyde"
  },
  {
   "product": "C=CN(N)C(=O)OCC.O",
   "reaction_energy": 16.0,
   "barrier": 64.9,
   "error": 0.7,
   "type": "loss of water"
  }
 ]
}

{
 "reactant": "CCC(C)COC",
 "reactions_kcal_mol": [
  {
   "product": "C=C(C)CC.CO",
   "reaction_energy": 14.2,
   "barrier": 73.8,
   "error": 0.3,
   "type": "loss of methanol"
  },
  {
   "product": "C=O.CCC(C)C",
   "reaction_energy": 8.8,
   "barrier": 88.2,
   "error": 2.0,
   "type": "loss of formaldehyde"
  },
  {
   "product": "C.C/C=C\\C.C=O",
   "reaction_energy": 29.2,
   "barrier": 95.1,
   "error": 0.3
  }
 ]
}

{
 "reactant": "BC/C(CC)=C(\\C)CC",
 "reactions_kcal_mol": [
  {
   "product": "BCC(=C)/C(C)=C\\C.C",
   "reaction_energy": 18.7,
   "barrier": 82.3,
   "error": 2.1,
   "type": "loss of methane"
  }
 ]
}

{
 "reactant": "CCS/C(F)=N/C(O)=S",
 "reactions_kcal_mol": [
  {
   "product": "CCSC1(F)N=C(O)S1",
   "reaction_energy": 11.8,
   "barrier": 23.2,
   "error": 0.6,
   "type": "ring closure (ring of 4)"
  },
  {
   "product": "CCS/C(F)=N/C(=O)S",
   "reaction_energy": -1.6,
   "barrier": 30.9,
   "error": 0.6,
   "type": "[1,3] hydrogen shift"
  },
  {
   "product": "CCSC(=N)F.O=C=S",
   "reaction_energy": -13.1,
   "barrier": 40.2,
   "error": 0.7
  },
  {
   "product": "C=C.OC(=S)NC(F)=S",
   "reaction_energy": 18.7,
   "barrier": 46.4,
   "error": 0.6,
   "type": "loss of ethylene"
  },
  {
   "product": "CCSC(O)(F)N=C=S",
   "reaction_energy": -1.0,
   "barrier": 48.6,
   "error": 0.6,
   "type": "[1,3] shift of a group"
  }
 ]
}

{
 "reactant": "CO/C=C(/C)C(C)CBr",
 "reactions_kcal_mol": [
  {
   "product": "Br.C=C(C)/C(C)=C\\OC",
   "reaction_energy": 18.2,
   "barrier": 54.8,
   "error": 0.7,
   "type": "loss of hydrogen bromide"
  },
  {
   "product": "CO[C][C@@H](C)[C@@H](C)CBr",
   "reaction_energy": 43.9,
   "barrier": 64.3,
   "error": 0.6,
   "type": "[1,2] hydrogen shift"
  },
  {
   "product": "C/C=C(/OC)C(C)CBr",
   "reaction_energy": -2.3,
   "barrier": 132.2,
   "error": 0.6
  }
 ]
}